Substituent effects on [R]C=CC=C with hydrogen sulfide (addition), calculated (electronic energies, gas phase; relative to separate molecules; lowest routes found)

R = carboxymethyl: C=C/C=C/CC(=O)O.S → CC(S)/C=C/CC(=O)O

| R | barrier (kJ/mol) | reaction energy (kJ/mol) |
|---|---|---|
| isopropenyl | 167 ± 9 | -77 ± 2 |
| chloro | 176 ± 9 | -77 ± 2 |
| dihydroxyboryl | 177 ± 9 | -78 ± 2 |
| carboxymethyl | 177 ± 9 | -79 ± 3 |
| methyl | 178 ± 9 | -78 ± 2 |